Addition, calculated (gas phase, electronic energies; relative to separate molecules; closed-shell steps only)

barrier, reaction energy in kcal/mol
Br.C=C/C=C/SC → CS/C=C/C(C)Br: 23.3 ± 0.5, -17.4 ± 0.5
C1=CCC=C1.C=C(C)[SiH3] → C=C(C)[SiH2]C1C=CCC1: 30.1 ± 0.6, -25.7 ± 0.6
Br.C=C/C=C/CO → OCC/C=C/CBr: 33.5 ± 0.5, -18.6 ± 0.5
C=C(C)B(O)O.c1ccoc1 → C=C(C)B(O)OC1C=CCO1: 62.6 ± 0.8, 2.5 ± 0.8
BC.C=C/C=C\C(C)=O → CBC/C=C/CC(C)=O: 45.2 ± 0.7, -31.1 ± 0.6
C=CC=C.CBC → C/C=C/CB(C)C: 45.0 ± 0.5, -32.3 ± 0.5
C=C(C)OC(F)(F)F.OO → CC(COO)OC(F)(F)F: 54.9 ± 0.8, -16.7 ± 0.7
C=CC.C=P(C)(C)C → C=CCC[PH](C)(C)C: 43.9 ± 0.6, 7.0 ± 0.6
C#N.C/C=C/NC(C)=O → C/C=C/N(C=N)C(C)=O: 66.0 ± 0.7, -6.6 ± 0.6
C=C/C=C/CC.NO → C/C=C/C(CC)NO: 64.2 ± 0.6, -19.0 ± 0.6
C/C=C\C#N.C=COC → CC=C=C=NCCOC: 60.0 ± 0.7, 25.0 ± 0.6
C=C/C=C/C#CC.Cl → C=CC(Cl)C=C=CC: 31.9 ± 0.6, -8.6 ± 0.6
BO.C=C(C)C(=O)O → C=C(C)C(O)OBO: 15.7 ± 0.6, -34.0 ± 0.6
C=C/C=C/c1ccc(Cl)cc1.[N-]=[N+]=N → C=CC(Cc1ccc(Cl)cc1)N=[N+]=[N-]: 53.0 ± 1.1, -12.1 ± 1.0
C=C/C=C/CC.P → C=CCC(P)CC: 48.8 ± 0.5, -18.6 ± 0.5
C=CCC(=C)C.F → C=CCC(C)CF: 51.8 ± 0.5, -11.0 ± 0.5
C=C/C=C/N(C)C.P → C=CCC(P)N(C)C: 40.2 ± 0.6, -11.9 ± 0.6
Br.C=C/C=C/CF → C=CCC(Br)CF: 38.2 ± 0.5, -17.7 ± 0.5
C=C/C=C\[SiH3].c1c[nH]cn1 → [SiH3]/C=C\CCn1ccnc1: 55.9 ± 0.7, -17.8 ± 0.7
C=C/C=C\OC(F)(F)F.F → C=CCC(F)OC(F)(F)F: 48.4 ± 0.7, -15.2 ± 0.7
C=C(C)S.c1ccncc1 → C=C(S)CN1C=CC=CC1: 57.4 ± 0.7, 16.2 ± 0.7
C=C/C=C/C(N)=O.Cl → C/C=C/C(Cl)C(N)=O: 35.2 ± 0.6, -13.5 ± 0.6
C=CC(=C)C.C=P(C)(C)C → C=C(C)C(C)CP(=C)(C)C: 36.4 ± 0.9, -19.0 ± 0.7
C=CC=C.c1cc[nH]c1 → C=C[C@@H](C)[C@@H]1C=CN=C1: 47.9 ± 0.6, -4.0 ± 0.6
C=C/C=C/C(F)F.CS → C/C=C\C(SC)C(F)F: 34.9 ± 0.6, -20.4 ± 0.6